Lowest calculated barriers found (electronic energies, gas phase; reactants and products apart; closed-shell steps only; machine-learned potential)

reaction, barrier, reaction energy (kcal/mol)
O=CC(=O)[C@@]12C[C@@H]1[C@H]2F -> C=C/C(=C/F)C(=O)C=O | 46 ± 1 | -21 ± 1
O=CC(=O)[C@@]12C[C@@H]1[C@H]2F -> O=CC(=O)C1=C(F)CC1 | 54 ± 1 | -20 ± 1
O=CC(=O)[C@@]12C[C@@H]1[C@H]2F -> O=C/C(O)=C1/C=CC1F | 59 ± 1 | -17 ± 1
CC/C(CN)=C(/C)C=S -> C=C(C=S)C(=C)CC.N | 58 ± 1 | +15 ± 1
CC/C(CN)=C(/C)C=S -> CC[C@@]1([C@H](C)C=S)CN1 | 67 ± 1 | +14 ± 1
N[C@@]12C[C@@H]1[C@](F)([SiH3])O2 -> NC(=O)C/C=C(/F)[SiH3] | 23 ± 1 | -42 ± 1
N[C@@]12C[C@@H]1[C@](F)([SiH3])O2 -> F.N=C1CC1C(=O)[SiH3] | 35 ± 1 | +7 ± 1
N[C@@]12C[C@@H]1[C@](F)([SiH3])O2 -> NC(=O)C/C=C(\F)[SiH3] | 39 ± 2 | -44 ± 1
C[C@@]12O[C@@H]1C2=O.NC1CN=C1Cl -> C[C@@]12O[C@@H]1[C@@]2(O)N1CC(N)=C1Cl | 35 ± 1 | -13 ± 1